Reactions found by calculation (electronic energies, gas phase; products apart; machine-learned potential)

CC(C)[NH:1][CH:2](N)[OH:3]>>CC(C)[NH2:1].N[CH:2]=[O:3]
broken N1–C2, O3–H4; formed N1–H4
barrier 167 ± 2 kJ/mol, ΔE = 3 ± 2 kJ/mol

CC(C)N[CH:1]([NH2:2])[OH:3]>>CC(C)N[CH:1]=[NH:2].[OH2:3]
broken C1–O3, N2–H4; formed O3–H4
barrier 182 ± 2 kJ/mol, ΔE = 25 ± 2 kJ/mol

CC(C)[NH:1][CH:2](N)[OH:3]>>CC(C)/[N:1]=[CH:2]/N.[OH2:3]
broken N1–H4, C2–O3; formed O3–H4
barrier 192 ± 2 kJ/mol, ΔE = 24 ± 2 kJ/mol

CC(C)[NH:1][CH:2](O)[NH2:3]>>CC(C)[NH2:1].O[CH:2]=[NH:3]
broken N1–C2, N3–H4; formed N1–H4
barrier 213 ± 2 kJ/mol, ΔE = 48 ± 2 kJ/mol

CC(C)[NH:1][CH:2](O)[NH2:3]>>CC(C)/[N:1]=[CH:2]/O.[NH3:3]
broken N1–H4, C2–N3; formed N3–H4
barrier 233 ± 2 kJ/mol, ΔE = 30 ± 2 kJ/mol

---

CO[C@@H](CSC)[C@H:1]([SH:2])[Cl:3]>>COC(CSC)[CH:1]=[S:2].[ClH:3]
broken C1–Cl3, S2–H4; formed Cl3–H4
barrier 171 ± 3 kJ/mol, ΔE = 64 ± 3 kJ/mol

CS[CH2:3][C@@H:2]([C@H](S)Cl)[O:1]C>>CS/[CH:3]=[CH:2]/C(S)Cl.C[OH:1]
broken O1–C2, C3–H4; formed O1–H4
barrier 285 ± 3 kJ/mol, ΔE = 68 ± 3 kJ/mol

CO[C@H:1]([C@H](S)Cl)[CH2:2][S:3]C>>CO[C:1](C(S)Cl)=[CH2:2].C[SH:3]
broken C1–H4, C2–S3; formed S3–H4
barrier 310 ± 3 kJ/mol, ΔE = 75 ± 3 kJ/mol

CO[C@@H:1](CSC)[C@@H:2](Cl)[SH:3]>>CO/[C:1](CSC)=[CH:2]\Cl.[SH2:3]
broken C1–H4, C2–S3; formed S3–H4
barrier 313 ± 9 kJ/mol, ΔE = 72 ± 3 kJ/mol

CS[CH2:3][C@@H:2]([C@H](S)Cl)[O:1]C>>CS/[CH:3]=[CH:2]\C(S)Cl.C[OH:1]
broken O1–C2, C3–H4; formed O1–H4
barrier 322 ± 3 kJ/mol, ΔE = 65 ± 3 kJ/mol

---

C/C(=[CH:1]/C)[O:2][NH:3][CH3:4]>>CC([CH2:1]C)=[O:2].[NH:3]=[CH2:4]
broken O2–N3, C4–H5; formed C1–H5
barrier 103 ± 2 kJ/mol, ΔE = -131 ± 2 kJ/mol

C/C(=[CH:1]/C)[O:2][NH:3]C>>CC([CH:1](C)[NH:3]C)=[O:2]
broken O2–N3; formed C1–N3
barrier 125 ± 9 kJ/mol, ΔE = -199 ± 2 kJ/mol

---

CO[C@:1]1([S:2][C@@H](C)O)OCC[CH2:3]1>>CC(O)[SH:2].CO[C:1]1=[CH:3]CCO1
broken C1–S2, C3–H4; formed S2–H4
barrier 194 ± 3 kJ/mol, ΔE = 106 ± 3 kJ/mol

CO[C@@:1]1([S:2][C@@H:3](C)[OH:4])CCCO1>>CO[C:1]1([OH:4])CCCO1.C[CH:3]=[S:2]
broken C1–S2, C3–O4; formed C1–O4
barrier 243 ± 3 kJ/mol, ΔE = 66 ± 3 kJ/mol

CO[C@@:1]1(S[C@@H](C)O)[CH2:2]CC[O:3]1>>CO/[C:1](SC(C)O)=[CH:2]\CC[OH:3]
broken C1–O3, C2–H4; formed O3–H4
barrier 350 ± 3 kJ/mol, ΔE = 81 ± 3 kJ/mol

CO[C@:1]1([S:2][C@@H](C)O)OCC[CH2:3]1>>CO[C@H:1]1OCC[C@H:3]1[S:2][C@@H](C)O
broken C1–S2, C3–H4; formed C1–H4, S2–C3
barrier 363 ± 3 kJ/mol, ΔE = 15 ± 3 kJ/mol

CO[C@@]1(S[C@@H:1]([CH3:2])[OH:3])CCCO1>>COC1(S[CH:1]=[O:3])CCCO1.[CH4:2]
broken C1–C2, O3–H4; formed C2–H4
barrier 387 ± 3 kJ/mol, ΔE = 41 ± 3 kJ/mol